Reactions found by calculation (gas phase, electronic energies; reactants and products apart; from a machine-learned potential, ±3 kJ/mol)

F[B:3](F)[F:4].O=[C:2]=[CH:1]S → O=[C:2]([CH:1](S)[B:3](F)F)[F:4] (two become one): broken B3-F4; formed C1-B3, C2-F4; barrier 71 kJ/mol   energy change 13 kJ/mol

F[B:3](F)[F:4].SC=[C:1]=[O:2] → F[B:3](F)[O:2]/[C:1](=C\S)[F:4] (two become one): broken B3-F4; formed C1-F4, O2-B3; barrier 115 kJ/mol   energy change -5 kJ/mol

F[B:2](F)[F:3].O=C=C[SH:1] → O=C=C[S:1][B:2](F)F.[FH:3] (exchange): broken S1-H4, B2-F3; formed S1-B2, H4-F3; barrier 143 kJ/mol   energy change 121 kJ/mol

F[B:2](F)[F:3].O=C=[CH:1]S → O=C=[C:1](S)[B:2](F)F.[FH:3] (exchange): broken C1-H4, B2-F3; formed C1-B2, H4-F3; barrier 165 kJ/mol   energy change 85 kJ/mol

F[B:5](F)F.[CH:1](=[C:2]=[O:3])[SH:4] → F[B-:5](F)(F)[O:3][C:2]1=[S+:4][CH2:1]1 (two become one): broken S4-H6; formed C1-H6, C2-S4, O3-B5; barrier 180 kJ/mol   energy change -34 kJ/mol

F[B:3](F)[F:4].O=[C:2]=[CH:1]CCl → O=[C:2]([CH:1](CCl)[B:3](F)F)[F:4] (two become one): broken B3-F4; formed C1-B3, C2-F4; barrier 66 kJ/mol   energy change 7 kJ/mol

F[B:4](F)[F:5].O=[C:1]=C[CH2:2][Cl:3] → F[B:4](F)[Cl:3].O=[C:1](C=[CH2:2])[F:5] (exchange): broken C2-Cl3, B4-F5; formed C1-F5, Cl3-B4; barrier 67 kJ/mol   energy change 4 kJ/mol

ClCC=[C:1]=[O:2].F[B:3](F)[F:4] → F[B:3](F)[O:2]/[C:1](=C/CCl)[F:4] (two become one): broken B3-F4; formed C1-F4, O2-B3; barrier 112 kJ/mol   energy change -4 kJ/mol

F[B:2](F)[F:3].O=C=[CH:1]CCl → O=C=[C:1](CCl)[B:2](F)F.[FH:3] (exchange): broken C1-H4, B2-F3; formed C1-B2, H4-F3; barrier 159 kJ/mol   energy change 83 kJ/mol

F[B:3](F)[F:4].O=C(O)[CH:1]=[C:2]=O → O=C(O)[CH:1]([C:2](=O)[F:4])[B:3](F)F (two become one): broken B3-F4; formed C1-B3, C2-F4; barrier 99 kJ/mol   energy change 43 kJ/mol

F[B:3](F)F.O=C=CC(=[O:1])[OH:2] → O=C=C/C([OH:1])=[O+:2]/[B-:3](F)(F)F (addition): broken O2-H4; formed O1-H4, O2-B3; barrier 118 kJ/mol   energy change -62 kJ/mol

F[B:3](F)[F:4].O=C(O)C=[C:1]=[O:2] → O=C(O)/C=[C:1](/[O:2][B:3](F)F)[F:4] (two become one): broken B3-F4; formed C1-F4, O2-B3; barrier 143 kJ/mol   energy change 20 kJ/mol

F[B:3](F)F.O=C=[CH:1]C(O)=[O:2] → O=C=[C:1](C(=[OH+])[OH:2])[B-:3](F)(F)F (addition): broken C1-H4; formed C1-B3, O2-H4; barrier 230 kJ/mol   energy change 21 kJ/mol

CS(=O)(=O)[CH:1]=[C:2]=O.F[B:3](F)[F:4] → CS(=O)(=O)[CH:1]([C:2](=O)[F:4])[B:3](F)F (two become one): broken B3-F4; formed C1-B3, C2-F4; barrier 99 kJ/mol   energy change 27 kJ/mol

CC(C)C=[C:1]=[O:2].F[B:3](F)[F:4] → CC(C)/C=[C:1](\[O:2][B:3](F)F)[F:4] (two become one): broken B3-F4; formed C1-F4, O2-B3; barrier 104 kJ/mol   energy change -6 kJ/mol

CC([CH:1]=[C:2]=[O:3])[CH3:4].F[B:5](F)F → C[C@H]1[C@@H:1](/[CH:2]=[O+:3]/[B-:5](F)(F)F)[CH2:4]1 (two become one): broken C4-H6; formed C1-C4, C2-H6, O3-B5; barrier 195 kJ/mol   energy change -35 kJ/mol

C[CH:2](C)[CH:1]=C=O.F[B:3](F)[F:4] → C[CH:2](C)[F:4].O=C=[CH:1][B:3](F)F (exchange): broken C1-C2, B3-F4; formed C1-B3, C2-F4; barrier 261 kJ/mol   energy change 104 kJ/mol

C[CH:3](C=[C:1]=[O:2])[CH3:4].F[B:5](F)F → C/[CH:3]=C/[C:1](=[O+:2]\[B-:5](F)(F)F)[CH3:4] (two become one): broken C3-C4; formed C1-C4, O2-B5; barrier 280 kJ/mol   energy change -92 kJ/mol

C(C[NH2:3])=[C:1]=[O:2].F[B:4](F)F → F[B-:4](F)(F)[O:2][C:1]1=CC[NH2+:3]1 (two become one): formed C1-N3, O2-B4; barrier 17 kJ/mol   energy change -35 kJ/mol

F[B:3](F)[F:4].NC[CH:1]=[C:2]=O → NC[CH:1]([C:2](=O)[F:4])[B:3](F)F (two become one): broken B3-F4; formed C1-B3, C2-F4; barrier 64 kJ/mol   energy change 2 kJ/mol

F[B:2](F)[F:3].NC[CH:1]=C=O → NC[C:1](=C=O)[B:2](F)F.[FH:3] (exchange): broken C1-H4, B2-F3; formed C1-B2, H4-F3; barrier 156 kJ/mol   energy change 78 kJ/mol

F[B:4](F)F.N[CH2:3]C=[C:1]=[O:2] → [NH2+]=[CH:3]/C=[CH:1]/[O:2][B-:4](F)(F)F (addition): broken C3-H5; formed C1-H5, O2-B4; barrier 161 kJ/mol   energy change -128 kJ/mol

F[B:3](F)[F:4].O=[C:2]=[CH:1]C(F)F → O=[C:2]([CH:1](C(F)F)[B:3](F)F)[F:4] (two become one): broken B3-F4; formed C1-B3, C2-F4; barrier 76 kJ/mol   energy change 13 kJ/mol

FC(F)C=[C:1]=[O:2].F[B:3](F)[F:4] → FC(F)/C=[C:1](/[O:2][B:3](F)F)[F:4] (two become one): broken B3-F4; formed C1-F4, O2-B3; barrier 119 kJ/mol   energy change 0 kJ/mol

F[B:3](F)[F:4].OC=[C:1]=[O:2] → O/C=[C:1](\[O:2][B:3](F)F)[F:4] (two become one): broken B3-F4; formed C1-F4, O2-B3; barrier 94 kJ/mol   energy change -48 kJ/mol